Calculated relative energies of isomers, kJ/mol (electronic energies, gas phase; best shapes found; from a machine-learned potential, ±3 kJ/mol)

C=C([SiH2]Cl)C(=O)C(C)O  0
C=C=C(O[SiH2]Cl)C(C)O  19
C[C@H]1O[C@](C)([SiH2]Cl)C1=O  48